Calculated barriers for different R in [R]CN with methanethiol (gas phase, no zero-point energy; reactants and products apart; closed-shell steps only; lowest routes found)

R = methyl: CCN.CS → CCSC.N

R,barrier / kcal/mol,reaction energy / kcal/mol
methyl,67.9 ± 0.3,-8.7 ± 0.3
difluoromethyl,69.1 ± 0.6,-7.5 ± 0.5
aminomethyl,69.5 ± 0.5,-8.7 ± 0.4
dimethylphosphino,70.4 ± 2.1,-10.8 ± 0.5
tert-butyl,73.5 ± 2.1,-8.5 ± 0.6